Loss of acetaldehyde, calculated (electronic energies, gas phase; products apart; closed-shell steps only; from a machine-learned potential)

barrier, reaction energy in kcal/mol
C=C(C)C(OCC)SN>>CC(C)=CSN.CC=O  46 ± 1  +3 ± 1
C/C=C/[C@@](C)(CN)[C@H](C)O>>CC/C=C(\C)CN.CC=O  48 ± 1  +16 ± 1
C[C@@H](O)O[C@@H](C)Cl>>CC(O)Cl.CC=O  49 ± 1  +14 ± 1
CC(O)C(=O)C=O>>CC=O.O=C=CO  52 ± 1  +38 ± 1
C[C@@H](O)S[C@@H](P)[C@]1(O)CNS1>>CC=O.O[C@@]1([C@H](P)S)CNS1  53 ± 1  +16 ± 1
C=N/C(=C/SC)C(C)O>>CC=O.CN=C=CSC  59 ± 1  +22 ± 1
CCO[SiH2]C(C)O>>CC(O)[SiH3].CC=O  76 ± 1  +44 ± 1
CC(O)P(CO)CF>>CC=O.OCPCF  80 ± 1  +15 ± 1
CCC1(CS)OCCO1>>CC=O.CCC(=O)CS  84 ± 1  +6 ± 1
C/C=C/[C@@](C)(CN)[C@H](C)O>>C/C=C/C(C)CN.CC=O  91 ± 1  +15 ± 1
CCOC(C)CNBN>>CC=O.CCCNBN  93 ± 2  +7 ± 1
C[C@@H](O)[C@@](C)(Cl)CF>>CC(Cl)CF.CC=O  95 ± 1  +16 ± 1